Calculated reactions (gas phase, electronic energies; relative to separate molecules; closed-shell steps only)

reaction, barrier (kcal/mol)
CCN1OCN=C(F)C1(C)O >> CCNOC/N=C(/F)C(C)=O  60 ± 1
CCN1OCN=C(F)C1(C)O >> CCNC(C)(O)/C(F)=N\C=O  60 ± 2
CCN1OCN=C(F)C1(C)O >> F.[C-]#[N+]CON(CC)C(C)=O  62 ± 1
CCN1OCN=C(F)C1(C)O >> C=C1C(F)=NCON1CC.O  85 ± 1
NC/C(S)=C/Cl >> NCC(=S)CCl  55 ± 1
NC/C(S)=C/Cl >> N/C=C(\S)CCl  66 ± 1
NC/C(S)=C/Cl >> Cl.NCC=C=S  67 ± 1
NC/C(S)=C/Cl >> Cl.NCC1=CS1  72 ± 2
NC/C(S)=C/Cl >> SC1(CCl)CN1  76 ± 1
NC/C(S)=C/Cl >> NC=C=CCl.S  93 ± 1
COC#CN=O.O=S=O >> COC1=C=[N+]([O-])S(=O)O1  6 ± 1
NC(/C=C/Cl)SS >> N/C=C/C(Cl)[SH]=S  24 ± 1
NC(/C=C/Cl)SS >> NC1C(CCl)S1=S  25 ± 1
NC(/C=C/Cl)SS >> N=C/C=C/Cl.SS  39 ± 2
NC(/C=C/Cl)SS >> [NH2+]=CC(CCl)S[S-]  42 ± 2
NC(/C=C/Cl)SS >> NC(/C=C/Cl)[SH]=S  48 ± 1
NC(/C=C/Cl)SS >> N[C@H]1[C@@H](Cl)[C@@H]1SS  50 ± 1
NC(/C=C/Cl)SS >> NSC(S)/C=C/Cl  68 ± 1
C/C=C(/N)C(C)NO >> CCC(=[NH2+])C(C)N[O-]  33 ± 1
C/C=C(/N)C(C)NO >> CCC(=N)C(C)NO  38 ± 1
C/C=C(/N)C(C)NO >> C/C=C(/N)C(C)=N.O  59 ± 1
C/C=C(/N)C(C)NO >> C[C@H]1N[C@H](C)C1=N.O  65 ± 2
C/C=C(/N)C(C)NO >> C/C=C(/N)C(O)NC  78 ± 1
CCC(=N)OCC#N >> CCC#N.N#CCO  60 ± 1
CCC(=N)OCC#N >> C=C=NNC(=O)CC  65 ± 1
CCC(=N)OCC#N >> CCC1=NC(=N)CO1  65 ± 1
CCC(=N)OCC#N >> CC=C=N.N#CCO  76 ± 1
CCC(=N)OCC#N >> C/C=C1/NC(=N)CO1  85 ± 1
CCC(=N)OCC#N >> CC1C(=N)COC1=N  98 ± 1
CCC(=N)OCC#N >> CC.N#CCOC#N  108 ± 1
C[C@H]1[Si@@H](O)[C@]1(C)C=S >> CC1=CS[Si@@H](O)[C@@H]1C  4 ± 1
C[C@H]1[Si@@H](O)[C@]1(C)C=S >> CC(=C=S)C(C)[SiH2]O  24 ± 1
C[C@H]1[Si@@H](O)[C@]1(C)C=S >> C=C(C=S)C(C)[SiH2]O  35 ± 1
CBC=C(O)O.SC1=CS1 >> CBCC(=O)O.S=C=CS  5 ± 1
CBC=C(O)O.SC1=CS1 >> CB[C@H](C(=O)O)[C@@H]1S[C@H]1S  11 ± 1